Lowest calculated barriers found (electronic energies, gas phase; reactants and products apart; closed-shell steps only; machine-learned potential)

**NC1=C(O)CC1C=O**

| product | reaction energy (kcal/mol) | barrier (kcal/mol) | kind |
|---|---|---|---|
| C=C(O)/C(N)=C\C=O | -15.9 ± 0.6 | 28.3 ± 0.6 | ring opening |
| N=C=C(O)C/C=C/O | +16.8 ± 0.6 | 45.3 ± 0.6 |  |
| N[C@]12C(=O)C[C@H]1[C@H]2O | +4.0 ± 0.6 | 46.3 ± 0.6 |  |
| N[C@]12C(O)=C[C@H]1[C@H]2O | +31.2 ± 0.6 | 60.6 ± 0.7 |  |
| CC(C=O)C(N)=C=O | -3.8 ± 0.6 | 77.7 ± 0.6 |  |

**C=C([SiH3])SC.CC/C=C(\S)Br**

| product | reaction energy (kcal/mol) | barrier (kcal/mol) | kind |
|---|---|---|---|
| CC[C@H](C[C@@H]([SiH3])SC)C(=S)Br | -29.4 ± 0.8 | 18.4 ± 0.8 | addition |
| CC/C=C(/Br)SC(C)([SiH3])SC | -22.6 ± 0.8 | 25.9 ± 0.8 | addition |
| CC/C=C(/Br)SCC([SiH3])SC | -24.1 ± 0.8 | 46.3 ± 0.8 | addition |

**CN(C)[C@H]1O[C@@H]1Cc1ccccc1**

| product | reaction energy (kcal/mol) | barrier (kcal/mol) | kind |
|---|---|---|---|
| CN(C)C(O)/C=C/c1ccccc1 | -12.3 ± 0.9 | 61.7 ± 0.9 |  |

**FC1CO1.NO**

| product | reaction energy (kcal/mol) | barrier (kcal/mol) | kind |
|---|---|---|---|
| ONCC(O)F | -39.7 ± 0.4 | 40.2 ± 0.4 |  |
| [O-][NH2+]C(F)CO | -15.9 ± 0.4 | 43.6 ± 0.4 |  |
| NOC(F)CO | -34.0 ± 0.4 | 48.4 ± 0.4 |  |
| F.O[NH2+][C-]1CO1 | +46.8 ± 0.4 | 58.3 ± 0.4 |  |

**CC(=O)O[C@H]1O[C@@H]1S(C)(=O)=O**

| product | reaction energy (kcal/mol) | barrier (kcal/mol) | kind |
|---|---|---|---|
| CC(=O)OC(C=O)S(C)(=O)=O | -16.2 ± 0.8 | 40.5 ± 0.8 |  |
| CC(=O)OC(=O)CS(C)(=O)=O | -33.5 ± 0.8 | 60.5 ± 2.1 |  |
| C=S(=O)(O)C1OC1OC(C)=O | +46.7 ± 0.8 | 65.2 ± 0.8 | [1,3] hydrogen shift |
| CC(=O)OC1OC1=S(C)(=O)O | +52.4 ± 0.8 | 66.2 ± 0.8 | [1,3] hydrogen shift |
| C=C(O)O[C@H]1O[C@@H]1S(C)(=O)=O | +25.8 ± 0.8 | 77.5 ± 0.8 | [1,3] hydrogen shift |

**C=[O+][O-].NC(=O)C1CO1**

| product | reaction energy (kcal/mol) | barrier (kcal/mol) | kind |
|---|---|---|---|
| N[C@]1([C@H]2CO2)OCOO1 | -39.4 ± 0.6 | -3.0 ± 0.7 | [3+2] cycloaddition |
| N/C(OCOO)=C1/CO1 | -6.6 ± 0.6 | 7.5 ± 0.6 | addition |
| N=C1OC1COCOO | -23.2 ± 0.6 | 9.3 ± 0.7 |  |
| N=C1OCOOCC1O | -54.3 ± 0.7 | 9.7 ± 0.6 |  |
| NC(=O)C1(COO)CO1 | -54.6 ± 0.6 | 20.0 ± 0.6 | addition |
| NC(=O)[C@H]1O[C@@H]1COO | -54.3 ± 0.6 | 21.0 ± 0.7 | addition |
| NC(=O)C1COOCO1 | -75.2 ± 0.6 | 25.3 ± 0.6 |  |